Hydrogen transfer between molecules: 12 computed examples (electronic energies, gas phase; relative to the pair in contact; products in contact; ±3 kJ/mol)

barrier, reaction energy in kJ/mol
C=C[O-].COS(C)(=O)=O | C=CO.C=S(=O)([O-])OC | 18 | 9
CS(=O)(=O)OCCO.[CH2-]C#N | C=S(=O)([O-])OCCO.CC#N | 21 | -60
COS(C)(=O)=O.[CH2-]C#N | C=S(=O)([O-])OC.CC#N | 25 | -48
CS(=O)(=O)OCc1cccs1.C[O-] | CO.CS(=O)(=O)OCc1[c-]ccs1 | 36 | 32
CS(=O)(=O)OC[N+](=O)[O-].[N-]=[N+]=[N-] | CS(=O)(=O)OC=[N+]([O-])[O-].[N-]=[N+]=N | 38 | 33
CS(=O)(=O)OCc1cccs1.[C-]#N | C#N.C=S(=O)([O-])OCc1cccs1 | 42 | 24
CS(=O)(=O)OC[N+](=O)[O-].C[S-] | CS.CS(=O)(=O)OC=[N+]([O-])[O-] | 46 | 0
COS(C)(=O)=O.[C-]#N | C#N.C=S(=O)([O-])OC | 49 | 35
C=C[O-].CC#CCOS(C)(=O)=O | C=CO.C=S(=O)([O-])OCC#CC | 50 | 37
CS(=O)(=O)OCc1ccco1.[C-]#N | C#N.C=S(=O)([O-])OCc1ccco1 | 50 | 34
C=C[O-].COS(C)(=O)=O | C=S(=O)([O-])OC.CC=O | 65 | 8
COS(C)(=O)=O.C[S-] | C=S(=O)([O-])OC.CS | 78 | 72